Loss of isocyanic acid, calculated reaction energy (electronic energies, gas phase; products apart; closed-shell steps only; ±0.6 kcal/mol)

reaction energy in kcal/mol
NC(=O)C1(N)CC1>>N=C=O.NC1CC1  22.0
CCC(C)OC#N>>C=CCC.N=C=O  -2.3
C[C@@H](O)O[C@@](O)(F)N=C=O>>CC(O)OC(=O)F.N=C=O  -3.8
N=C(O)C([SiH3])CC=O>>N=C=O.O=CCC[SiH3]  6.0
CCC(C)OC#N>>C/C=C\C.N=C=O  -3.7
NC(=O)C1CC(=S)CS1>>N=C=O.S=C1CCSC1  17.2
CC(Cl)(PS)N1NC1=O>>C/C(Cl)=N/PS.N=C=O  -48.1